Isomers by computed energy, kcal/mol (gas phase, no zero-point energy; best shapes found; ±0.7 kcal/mol)

CCC1=NCCCN1CF  0.0
C/C=C1\NCCCN1CF  11.6
C=CCN/C(CC)=N/CF  17.8
CC/C=N\C(CC)=N\CF  18.2
C=CC/N=C(/CC)NCF  20.8